Easiest computed reactions found for COCC(N)=O, by partner (gas phase, no zero-point energy; reactants and products apart; closed-shell steps only; from a machine-learned potential, ±3 kJ/mol)

barrier and reaction energy in kJ/mol
acetic acid → COCC(N)(O)OC(C)=O   45   19
methylenetrimethylphosphorane → CO/C=C(\N)OP(C)(C)(C)C   66   3
nitrone → COCC(=O)NCN(C)O   118   -74
isoprene → COCC1(N)CC(C)=CCO1   171   -32
hydrogen cyanide → COCC(N)(O)C#N   178   4
methyl vinyl ether → COCC(=N)OC(C)OC   179   -29
phosphine → COCC(N)(O)P   211   19
boron trifluoride → FBF.NC(=O)COCF   299   187